Isomers by computed energy, kcal/mol (electronic energies, gas phase; best shapes found; from a machine-learned potential)

| isomer | energy |
|---|---|
| CCC(C)C(=O)C(C)=S | 0.0 |
| C=C(S)C(=O)C(C)CC | 1.1 ± 0.6 |
| CC/C(C)=C(\O)C(C)=S | 4.3 ± 0.6 |
| C=C1S[C@@]1(O)[C@@H](C)CC | 17.7 ± 0.6 |
| CC/C(C)=C(\[O-])C(C)=[SH+] | 41.8 ± 2.1 |